Lowest calculated barriers found (gas phase, electronic energies; reactants and products apart; closed-shell steps only)

# CC1=CC=C(O)[C@H]([C@H](O)F)O1

| product | barrier (kcal/mol) | reaction energy (kcal/mol) |
|---|---|---|
| CC(=O)/C=C\C(O)=C/C(O)F | 33 ± 1 | 1 ± 1 |
| CC1=CC=C(O)C(C=O)O1.F | 44 ± 1 | 12 ± 1 |
| CC1=CCC(O)=CO1.O=CF | 46 ± 1 | 11 ± 1 |
| C[C@@]1([C@H](O)F)C=CC(O)=CO1 | 63 ± 1 | 6 ± 1 |
| C[C@@H]1C=CC(=O)[C@H]([C@H](O)F)O1 | 80 ± 1 | -6 ± 1 |

* * *

# CN1CC(=O)[C@H]2CO[C@]21O

| product | barrier (kcal/mol) | reaction energy (kcal/mol) |
|---|---|---|
| CN1CC(=O)C(CO)C1=O | 21 ± 1 | -29 ± 1 |
| C=O.CN1CC(=O)C=C1O | 31 ± 1 | 7 ± 1 |
| CNCC(=O)C1COC1=O | 36 ± 1 | -6 ± 1 |
| C=CC(=O)CN(C)C(=O)O | 36 ± 1 | -24 ± 1 |
| CN1CC(O)=CCOC1=O | 57 ± 1 | -12 ± 1 |
| CN1CC(=O)C2=C1OC2.O | 72 ± 1 | 36 ± 1 |

* * *

# C=C(C)C(C)(CC(N)N)NC

| product | barrier (kcal/mol) | reaction energy (kcal/mol) |
|---|---|---|
| C=C(C)C(C)(CC=N)NC.N | 59 ± 1 | 12 ± 1 |
| C=C(C)/C(C)=N\C.CC(N)N | 100 ± 1 | 12 ± 1 |

* * *

# NC[C@H]1CN1[C@H]1CO1

| product | barrier (kcal/mol) | reaction energy (kcal/mol) |
|---|---|---|
| CC(=O)N1CC1CN | 64 ± 2 | -36 ± 1 |

* * *

# C1CC(N2CC2)C1

| product | barrier (kcal/mol) | reaction energy (kcal/mol) |
|---|---|---|
| CCN=C1CCC1 | 66 ± 2 | -20 ± 1 |
| C1CN1.C=CC=C | 92 ± 2 | 15 ± 1 |

* * *

# CC(=O)NC1CN1[SiH3]

| product | barrier (kcal/mol) | reaction energy (kcal/mol) |
|---|---|---|
| C[C@H]1N[C@H]2CN2[SiH2]O1 | 40 ± 1 | -21 ± 1 |
| CC(=N)OC/C=N\[SiH3] | 46 ± 1 | 5 ± 1 |
| CC(=O)/N=C/CN[SiH3] | 48 ± 1 | -5 ± 1 |
| CC(=O)N([SiH3])CC=N | 52 ± 1 | -15 ± 1 |
| C=C(O)NC1CN1[SiH3] | 69 ± 1 | 24 ± 1 |
| C.O=C=NC1CN1[SiH3] | 87 ± 1 | 17 ± 1 |

* * *

# N=C=C(C=O)ON

| product | barrier (kcal/mol) | reaction energy (kcal/mol) |
|---|---|---|
| N#C/C(=C\O)ON | 28 ± 1 | -18 ± 1 |

* * *

# C=CC1(CC)CP1

| product | barrier (kcal/mol) | reaction energy (kcal/mol) |
|---|---|---|
| C=CC(CC)=[PH]=C | 52 ± 2 | 35 ± 1 |
| CC[C@]12CP1[C@H]2C | 53 ± 1 | -2 ± 1 |
| C=C/C(=C\C)CP | 54 ± 2 | 2 ± 1 |
| C/C=C1/CP1.C=C | 67 ± 1 | 35 ± 1 |
| C=C.CCC1=PC1 | 91 ± 1 | 35 ± 1 |

* * *

# C#CCC=C=O.CC(=O)SN=O

| product | barrier (kcal/mol) | reaction energy (kcal/mol) |
|---|---|---|
| CC(O)(C=C=CC=C=O)SN=O | 31 ± 1 | -15 ± 1 |
| C#CCCC(=O)OC(=C)SN=O | 39 ± 1 | -21 ± 1 |
| C=C(O/C=C/CC=C=O)SN=O | 45 ± 1 | -12 ± 1 |
| CC(=S)O/C(=C/N=O)CC=C=O | 46 ± 1 | -27 ± 1 |

* * *

# CC(C(N)=O)C1=C(O)PCO1

| product | barrier (kcal/mol) | reaction energy (kcal/mol) |
|---|---|---|
| C[C@H](C(N)=O)[C@@]12OCP1[C@H]2O | 50 ± 1 | 18 ± 1 |
| CC(C(N)=O)C1=C(O)[P-]C[OH+]1 | 60 ± 1 | 51 ± 1 |
| C.NC(=O)/C=C1\OCPC1=O | 71 ± 1 | 11 ± 1 |
| C/C=C1\OCP=C1O.NC=O | 78 ± 1 | 20 ± 1 |

* * *

# C#CC(O)[SiH3].C1ON[SiH2]1

| product | barrier (kcal/mol) | reaction energy (kcal/mol) |
|---|---|---|
| C#CC([SiH3])O[SiH2]NOC | 19 ± 1 | -56 ± 1 |
| O[C@H]([SiH3])/C=C/[Si@@H]1CON1 | 28 ± 1 | -50 ± 1 |
| C=C([C@H](O)[SiH3])[Si@@H]1CON1 | 29 ± 1 | -48 ± 1 |

* * *

# C=CO/C(C)=C(\C)C#N

| product | barrier (kcal/mol) | reaction energy (kcal/mol) |
|---|---|---|
| C=C.C=C(C#N)C(C)=O | 63 ± 2 | 11 ± 1 |
| C=COC(=C)C(C)=C=N | 67 ± 1 | 27 ± 1 |